Computed reactant, transition state and product (gas phase, no zero-point energy; machine-learned potential, ±0.6 kcal/mol)

CC1CN(N)C(N)=CN1 → C=CC.N=C/C(N)=N/N (retro-[4+2] cycloaddition)

Start (Å)
C -0.832 -2.215 -0.995
C -0.275 -1.547 0.251
C -1.011 -0.216 0.525
N -0.072 0.862 0.851
N -0.715 2.089 1.151
C 0.919 0.984 -0.152
N 1.106 2.248 -0.699
C 1.529 -0.149 -0.537
N 1.176 -1.372 0.118
H -1.917 -2.319 -0.935
H -0.388 -3.200 -1.121
H -0.594 -1.610 -1.870
H -0.426 -2.210 1.105
H -1.703 -0.318 1.361
H -1.593 0.078 -0.362
H -1.531 2.212 0.554
H -1.038 2.030 2.106
H 0.879 2.977 -0.041
H 2.020 2.364 -1.107
H 2.261 -0.169 -1.330
H 1.577 -1.374 1.048

Saddle point (Å), 43.1 kcal/mol above the start
C -0.725 -2.031 -1.173
C -0.597 -1.696 0.286
C -1.226 -0.535 0.772
N 0.160 0.977 1.040
N -0.499 2.194 1.225
C 0.940 0.966 -0.043
N 0.962 2.059 -0.912
C 1.535 -0.259 -0.349
N 1.296 -1.331 0.423
H -1.723 -2.404 -1.404
H 0.007 -2.782 -1.465
H -0.559 -1.137 -1.776
H -0.542 -2.537 0.963
H -1.542 -0.492 1.804
H -1.779 0.094 0.086
H -1.055 2.451 0.412
H -1.102 2.102 2.028
H 1.028 2.940 -0.421
H 1.679 1.979 -1.615
H 1.964 -0.413 -1.333
H 1.151 -0.994 1.371

Product (Å), 7.8 kcal/mol from the start
C -1.242 -2.278 -1.131
C -1.508 -2.061 0.323
C -1.843 -0.890 0.862
N 0.712 1.309 1.101
N 0.137 2.573 1.300
C 1.244 1.166 -0.056
N 1.214 2.140 -1.041
C 1.878 -0.130 -0.391
N 1.785 -1.196 0.292
H -1.909 -3.037 -1.541
H -0.219 -2.624 -1.284
H -1.382 -1.356 -1.694
H -1.406 -2.924 0.971
H -2.014 -0.782 1.923
H -1.945 -0.002 0.251
H -0.512 2.794 0.548
H -0.380 2.529 2.165
H 1.241 3.082 -0.675
H 1.866 1.999 -1.795
H 2.469 -0.149 -1.307
H 1.185 -1.014 1.100

Changing bonds at start, saddle and product (Å; atoms numbered as listed): C2-N9 1.47, 1.93, 3.40; C3-N4 1.47, 2.07, 3.38


CC(C)C1=NCCC1Br → Br.CC(C)C1=CCC=N1 (loss of hydrogen bromide)

Start (Å)
C 0.049 -1.362 2.046
C -0.646 -0.948 0.760
C -0.730 -2.119 -0.223
C 0.031 0.218 0.103
N 1.173 0.671 0.445
C 1.505 1.825 -0.396
C 0.556 1.759 -1.597
C -0.617 0.980 -1.032
Br -1.975 2.170 -0.247
H -0.494 -2.181 2.515
H 0.108 -0.532 2.747
H 1.067 -1.691 1.841
H -1.667 -0.624 0.989
H 0.272 -2.466 -0.481
H -1.270 -2.949 0.230
H -1.247 -1.849 -1.142
H 1.350 2.729 0.197
H 2.555 1.789 -0.678
H 1.007 1.159 -2.389
H 0.277 2.725 -2.008
H -1.170 0.380 -1.745

Saddle point (Å), 44.5 kcal/mol above the start
C 0.111 -1.389 1.953
C -0.607 -1.043 0.658
C -0.719 -2.262 -0.257
C 0.052 0.100 -0.060
N 1.162 0.703 0.400
C 1.342 1.848 -0.328
C 0.605 1.691 -1.650
C -0.427 0.741 -1.201
Br -1.344 2.986 0.374
H -0.417 -2.194 2.463
H 0.167 -0.529 2.617
H 1.131 -1.718 1.752
H -1.618 -0.701 0.899
H 0.273 -2.631 -0.521
H -1.256 -3.065 0.247
H -1.250 -2.028 -1.179
H 0.421 2.569 0.196
H 2.310 2.328 -0.256
H 1.300 1.167 -2.321
H 0.244 2.595 -2.127
H -1.342 0.511 -1.725

Product (Å), 9.5 kcal/mol from the start
C -0.111 -1.201 1.724
C -0.860 -0.701 0.489
C -1.438 -1.858 -0.311
C 0.037 0.151 -0.346
N 0.510 1.382 0.214
C 1.275 1.944 -0.652
C 1.405 1.146 -1.907
C 0.532 -0.023 -1.584
Br -0.578 2.678 2.859
H -0.781 -1.776 2.363
H 0.287 -0.374 2.310
H 0.717 -1.847 1.428
H -1.677 -0.059 0.832
H -0.646 -2.526 -0.654
H -2.119 -2.441 0.307
H -1.987 -1.505 -1.184
H -0.024 2.061 1.619
H 1.746 2.897 -0.456
H 2.445 0.868 -2.095
H 1.065 1.718 -2.775
H 0.341 -0.854 -2.242

Bond lengths, start to saddle to product (Å; atoms in order): C6-H17 1.09, 1.28, 2.62; C8-Br9 1.97, 2.89, 5.32; Br9-H17 3.40, 1.82, 1.49